Addition, calculated barrier (gas phase, electronic energies; relative to separate molecules; closed-shell steps only)

barrier in kcal/mol
C=CC(=S)ON.N[C@H]1N[C@H]2C[C@@H]12>>C/C=C(/ON)S[C@H]1[C@@H]2N[C@H](N)[C@@H]21  59.9 ± 0.9
C=C(C)P(C)Br.C=C1COOC1>>CC(CCC1=COOC1)P(C)Br  31.3 ± 0.8
C#CC(C)N=C.NC1=COOO1>>C#C[C@H](C)NC[C@@H]1OOOC1=N  11.4 ± 0.8
C=C1NOCO1.FC(=S)N1OC=C2ON=C21>>FC(=S)N1OCC2(CC3=NOCO3)ON=C12  23.9 ± 1.1
CO/N=C(/C)F.OC1CNBO1>>CON[C@](C)(F)N1BO[C@H](O)C1  60.0 ± 0.8
NC1CN1N.O=CCP>>NN1C[C@H]1N[C@@H](O)CP  34.7 ± 0.6
BC(C)CCC.C/N=C/CO>>B[C@H](C)[C@@H](CC)[C@@H](CO)NC  89.9 ± 0.8
C/C(N)=C(/C)Cl.CC(=O)C=N>>CC(=N)[C@](C)(Cl)[C@@H](N)C(C)=O  25.1 ± 0.8
C=C(C=S)NC.NSN=C=C=NN1OS1>>CN/C(=C\[S-])CN(C#C/N=[S+]/N)N1OS1  20.5 ± 2.3
C=CC#CPC.CC(F)(F)C#N>>CPC=C=CCCC(F)(F)C#N  69.7 ± 0.8
CP1CC1(N)O.O=C=CP(O)S>>CP1CC1(O)NC(=O)CP(O)S  38.7 ± 0.8